Loss of ketene, calculated (gas phase, no zero-point energy; products apart; closed-shell steps only; from a machine-learned potential)

(barrier, reaction energy; eV)
C=C(O)CC(=C)ON | C=C(C)ON.C=C=O | 1.40 ± 0.02 | 0.66 ± 0.02
CC(=O)C1(N=S)CCO1 | C=C=O.S/N=C1/CCO1 | 1.45 ± 0.09 | 0.06 ± 0.09
C=C(O)OC(C)(P)CF | C=C=O.CC(O)(P)CF | 2.05 ± 0.03 | 0.39 ± 0.03
CC(=O)Oc1cccnc1ON=O | C=C=O.O=NOc1ncccc1O | 2.67 ± 0.04 | 1.49 ± 0.04
CC(=O)Oc1ccccn1 | C=C=O.O=C1CC=CC=N1 | 3.27 ± 0.03 | 2.33 ± 0.03
CC(=O)Nc1cccnc1ON=O | C=C=O.Nc1cccnc1ON=O | 3.47 ± 0.04 | 1.69 ± 0.04
CC(=O)Cc1cccnc1 | C=C1C=CC=NC1.C=C=O | 3.59 ± 0.09 | 2.51 ± 0.03
CC(=O)c1cccnc1CO | C=C=O.OCc1ccccn1 | 3.62 ± 0.04 | 1.24 ± 0.03
CC(=O)Cc1ncccc1F | C=C=O.Cc1ncccc1F | 3.89 ± 0.03 | 1.17 ± 0.03
CC(=O)Cc1ncccc1F | C=C1N=CC=CC1F.C=C=O | 3.89 ± 0.03 | 2.62 ± 0.03
CC(=O)Nc1cccnc1OO | C=C=O.N=C1C=CC=NC1OO | 4.24 ± 0.04 | 3.12 ± 0.04
C=C(O)C(O)C/C(S)=C/C | C/C=C(\S)CCO.C=C=O | 4.47 ± 0.03 | 0.89 ± 0.03